Calculated barriers for different R in [R]CN=C=O with cyclopentadiene ([4+2] cycloaddition) (gas phase, no zero-point energy; relative to separate molecules; lowest routes found; ±0.8 kcal/mol)

R = amino: C1=CCC=C1.NCN=C=O → NCN1C(=O)[C@@H]2C=C[C@H]1C2

| R | barrier (kcal/mol) | reaction energy (kcal/mol) |
|---|---|---|
| fluoromethyl | 33.4 | -15.2 |
| ethynyl | 30.6 | -15.8 |
| H | 33.4 | -14.4 |
| mercapto | 30.4 | -15.7 |
| methoxymethyl | 33.0 | -14.3 |
| acetamido | 31.4 | -18.4 |
| amino | 32.8 | -14.1 |